Computed barriers for different R in [R]C1CN1 (gas phase, no zero-point energy; closed-shell steps only; lowest routes found)

R = fluoro: FC1CN1 → C=NCF

barrier, kJ/mol
C[Si](C)(C)C1CN1 → C=NC[Si](C)(C)C: 279 ± 2
[SiH3]C1CN1 → C=NC[SiH3]: 282 ± 1
NC(=O)C1CN1 → C=NCC(N)=O: 289 ± 2
CC(=O)CC1CN1 → C=NCCC(C)=O: 291 ± 2
Fc1ccc(C2CN2)cc1 → C=NCc1ccc(F)cc1: 293 ± 3
C1CC1C1CN1 → C=NCC1CC1: 294 ± 2
C1N[C@H]1[C@@H]1CO1 → C=NCC1CO1: 294 ± 2
c1cc(C2CN2)ccn1 → C=NCc1ccncc1: 295 ± 3
c1coc(C2CN2)c1 → C=NCc1ccco1: 300 ± 2
OCCC1CN1 → C=NCCCO: 305 ± 2
N#CC1CN1 → C=NCC#N: 307 ± 2
COC1CN1 → C=NCOC: 311 ± 1
FC1CN1 → C=NCF: 320 ± 1